Loss of ketene, calculated (gas phase, no zero-point energy; products apart; closed-shell steps only; ±0.7 kcal/mol)

reaction energy, barrier in kcal/mol
C#CO/C(N)=C\C | C=C=O.CC=C=N | -12 | 29
C=NC(C)=C=NC(=C)O | C=C=O.C=NC(C)C#N | -12 | 30
C=C(O)[C@H](F)C#C[C@H](N)F | C=C=O.NC(F)C=C=CF | +15 | 51
C=C=C(OC(C)=O)C(C)N | C=C=O.C=CC(=O)C(C)N | +10 | 54
C=C(O)C(CN)C(=O)CN | C=C=O.NC/C=C(\O)CN | +29 | 61
CC(=O)OO[N+](=O)[O-] | C=C=O.O=[N+]([O-])OO | +37 | 61
CC(=O)OC(Cl)CP(C)C | C=C=O.CP(C)CC(O)Cl | +38 | 76
CC(=O)NC(Cl)Cc1ccco1 | C=C=O.NC(Cl)Cc1ccco1 | +40 | 78
C=C(O)[SiH](C)OC=O | C=C=O.C[SiH-]OC=[OH+] | +83 | 82
CC(=O)CC(C)Cl | C=C=O.CC(C)Cl | +27 | 92